Isomers by computed energy, kJ/mol (electronic energies, gas phase; best shapes found; from a machine-learned potential, ±3 kJ/mol)

O=CNOC(=O)Cl  0
O=NCOC(=O)Cl  89
O=C(Cl)ON1CO1  225

---

CC1N=C(O)CC1=O  0
C[C@H]1O[C@@]1(C)N=C=O  82
CC(=O)C1CC(O)=N1  99
C[C@H]1O[C@]12CC(=O)N2  127
C[C@H]1O[C@]12CC(O)=N2  192
C=C(O)/N=C1/OC1C  214

---

C=NC1=CCC(=O)N1C  0
C=Nc1ccc(O)n1C  35
C=NC1=CC=C([O-])[NH+]1C  134
C=N[C-]1CC=C(O)[N+]1=C  207

---

CNC(=N)C#CCCCl  0
C/N=C(N)/C=C1\CC1Cl  27
C=CC(Cl)=C=C(N)NC  36
CNC(N)=C=C1CC1Cl  128
C[NH2+]C([NH-])=C=C1CC1Cl  274
C[N-]C([NH3+])=C=C1CC1Cl  283